Calculated reaction energies (gas phase, no zero-point energy; reactants and products apart; closed-shell steps only; from a machine-learned potential, ±3 kJ/mol)

Start: C#CC(=O)F.C=C(C)ONC
→ C=C(C/C=C/C(=O)F)ONC: energy change -189 kJ/mol
→ CNOC1(C)CC=C=C(F)O1: energy change 9 kJ/mol
→ CNOC1(C)C=C=C(F)OC1: energy change 36 kJ/mol
→ C=C(CC=C=C(O)F)ONC: energy change -8 kJ/mol

Start: CC(C)(C)O.N#CN1C=CO1
→ CC(C)(C)OC1CN(C#N)O1: energy change -120 kJ/mol
→ CC(C)(C)OC1CON1C#N: energy change -107 kJ/mol

Start: C[C@H]1C[C@@H](O)[C@H](OCN)C1
→ C=N.CC1C[C@@H](O)[C@H](O)C1: energy change 88 kJ/mol
→ CN.C[C@@H]1CC(=O)[C@H](O)C1: energy change 26 kJ/mol